Isomers, calculated energies in kJ/mol (gas phase, electronic energies; best shapes found; machine-learned potential, ±2 kJ/mol)

CC1NC(=O)CC1=O  0
CC(=O)C(C)N=C=O  41
CC1N=C(O)CC1=O  44
CC1N=C(O)C=C1O  72
CC1=C(O)CC(O)=N1  92
C/C=N\C(O)=C/C=O  153
C=C(O)/N=C(/C)C=O  176
C=C(O)/N=C\C(C)=O  180